Loss of methylamine: 10 computed examples (gas phase, electronic energies; products apart; closed-shell steps only; machine-learned potential, ±3 kJ/mol)

reaction energy in kJ/mol
- CN[C@H](O)[C@@]1(C)CO1 → CC1(C=O)CO1.CN: 68
- CNC(O)SCC=O → CN.O=CCSC=O: 36
- CC[C@H](N)[C@](O)(CN)NC → CCC(N)C(=O)CN.CN: 61
- CNC(C)C(=N)Cl → C=CC(=N)Cl.CN: 86
- C=C(O)[C@](C)(NC)[C@H](C)[SiH3] → C=C(O)C(=C)C(C)[SiH3].CN: 73
- CN[C@]1(C)SCNO[Si@@]1(C)Br → C=C1SCNO[Si]1(C)Br.CN: 77
- CC[C@H](N)[C@@H](C)NC → C/C=C(\N)CC.CN: 55
- NCC(O)CC(=O)O → CN.O=CCC(=O)O: 92
- C[C@H](F)C[C@@](C)(O)CN → CC(=O)CC(C)F.CN: 54
- CP/C(Cl)=C(\C)C(N)CN → CN.CP/C(Cl)=C(\C)C=N: 75